Loss of ethanol, calculated barrier and reaction energy (electronic energies, gas phase; products apart; closed-shell steps only)

barrier, reaction energy in kcal/mol
CCCC(OCC)C(C)(C)Cl → CC/C=C\C(C)(C)Cl.CCO: 75.0 ± 0.8, +19.2 ± 0.8
C=C(C)/C(=C\C)OCC → C=C(C)C#CC.CCO: 77.0 ± 0.4, +27.8 ± 0.4
CCOC1(C)CO1 → C=C1CO1.CCO: 77.8 ± 0.3, +32.2 ± 0.3
CCCC(OCC)C(C)(C)Cl → CC/C=C/C(C)(C)Cl.CCO: 71.9 ± 0.8, +15.9 ± 0.8
OCCC1C=CNC=C1 → CCO.c1ccncc1: 79.2 ± 0.6, -7.0 ± 0.7